Computed reactant, transition state and product (electronic energies, gas phase; from a machine-learned potential, ±0.6 kcal/mol)

CNC(OC)SCN → C=N.CNC(S)OC

20
reactant, positions in Å
C -1.436 1.370 1.309
N -0.996 0.828 0.031
C -0.561 -0.543 0.112
O -0.553 -1.002 -1.207
C -0.420 -2.408 -1.313
S 1.058 -0.692 0.945
C 2.042 0.364 -0.191
N 1.985 1.787 0.009
H -2.171 0.735 1.818
H -1.878 2.349 1.143
H -0.578 1.483 1.969
H -1.747 0.857 -0.647
H -1.231 -1.173 0.723
H -0.464 -2.643 -2.372
H -1.237 -2.915 -0.793
H 0.530 -2.744 -0.896
H 3.064 0.008 -0.078
H 1.700 0.123 -1.195
H 2.300 2.031 0.938
H 1.023 2.088 -0.084

20
transition state, 44.2 kcal/mol above the reactant
C -1.287 1.460 1.694
N -0.910 0.928 0.386
C -0.467 -0.466 0.465
O -0.393 -0.845 -0.918
C -0.296 -2.248 -1.072
S 1.061 -0.705 1.395
C 2.059 0.347 -1.154
N 1.595 1.431 -0.651
H -2.044 0.849 2.198
H -1.675 2.470 1.570
H -0.405 1.485 2.330
H -1.735 0.918 -0.208
H -1.246 -1.094 0.925
H -0.263 -2.450 -2.140
H -1.168 -2.745 -0.639
H 0.602 -2.628 -0.581
H 2.805 -0.201 -0.603
H 1.727 0.030 -2.129
H 1.729 1.529 0.356
H 0.739 1.837 -1.003

20
product, 19.4 kcal/mol relative to the reactant
C -1.724 1.193 1.480
N -1.171 0.491 0.332
C -0.442 -0.703 0.665
O -0.231 -1.344 -0.562
C 0.254 -2.666 -0.431
S 1.087 -0.331 1.583
C 1.376 1.557 -1.895
N 2.194 1.798 -0.950
H -2.323 0.550 2.138
H -2.353 2.004 1.121
H -0.916 1.618 2.069
H -1.915 0.208 -0.296
H -0.994 -1.379 1.341
H 0.338 -3.064 -1.438
H -0.442 -3.283 0.145
H 1.229 -2.677 0.055
H 0.575 0.848 -1.719
H 1.435 2.030 -2.875
H 1.557 0.568 0.693
H 2.893 2.483 -1.236

Changing bonds at start, saddle and product (Å; atoms numbered as listed): S6-C7 1.84, 2.93, 3.97; N8-H19 1.01, 1.02, 2.15; S6-H19 2.99, 2.55, 1.35


CCCC(=S)P(Cl)OC → C=O.CCC/C(S)=P\Cl (loss of formaldehyde)

19
reactant, positions in Å
C -1.107 -2.778 -0.266
C -0.049 -2.241 -1.219
C 0.733 -1.074 -0.631
C -0.038 0.213 -0.457
S -1.319 0.661 -1.339
P 0.489 1.221 0.986
Cl 2.519 1.337 0.535
O -0.039 2.656 0.506
C 0.072 3.735 1.440
H -1.849 -2.015 -0.034
H -1.630 -3.628 -0.700
H -0.654 -3.103 0.672
H 0.664 -3.030 -1.461
H -0.511 -1.928 -2.155
H 1.588 -0.826 -1.266
H 1.164 -1.358 0.335
H -0.602 4.511 1.096
H -0.213 3.415 2.442
H 1.093 4.111 1.452

19
transition state, 46.6 kcal/mol above the reactant
C -0.821 -2.324 -1.242
C 0.184 -1.190 -1.383
C 0.826 -0.782 -0.063
C -0.098 -0.105 0.917
S -1.602 0.609 0.528
P 0.270 0.636 2.399
Cl 2.251 0.177 2.712
O 0.824 2.352 1.330
C -0.066 3.043 0.756
H -1.638 -2.053 -0.575
H -1.253 -2.584 -2.207
H -0.342 -3.217 -0.836
H 0.980 -1.493 -2.064
H -0.299 -0.320 -1.832
H 1.664 -0.103 -0.250
H 1.256 -1.658 0.429
H -1.121 1.964 0.258
H -0.801 3.595 1.344
H 0.101 3.333 -0.282

19
product, 23.7 kcal/mol relative to the reactant
C -0.279 -2.631 -0.466
C 0.184 -1.405 -1.237
C 0.550 -0.231 -0.322
C -0.617 0.295 0.452
S -1.955 1.043 -0.438
P -0.974 0.285 2.087
Cl 0.524 -0.869 2.920
O 0.760 3.175 -0.412
C 0.636 3.230 0.788
H -1.170 -2.409 0.123
H -0.523 -3.449 -1.142
H 0.494 -2.976 0.221
H 1.063 -1.648 -1.835
H -0.593 -1.083 -1.931
H 0.939 0.595 -0.924
H 1.331 -0.536 0.375
H -1.210 1.984 -1.045
H 1.468 2.984 1.464
H -0.313 3.528 1.255

Changing bonds at start, saddle and product (Å; atoms numbered as listed): P6-O8 1.60, 2.10, 4.20; C9-H17 1.08, 1.59, 2.88; S5-H17 4.61, 1.46, 1.35